Calculated reaction path (gas phase, no zero-point energy; ±3 kJ/mol)

CC=C=C(Br)C(=O)OC → CC#C/C(Br)=C(\O)OC ([1,5] hydrogen shift)

16
reactant, positions in Å
C -2.45 2.28 -0.02
C -1.33 1.83 -0.91
C -0.26 1.22 -0.48
C 0.80 0.58 -0.05
Br 2.35 1.53 0.46
C 0.78 -0.91 0.04
O -0.19 -1.58 -0.21
O 1.96 -1.41 0.42
C 1.98 -2.84 0.53
H -3.37 1.75 -0.29
H -2.22 2.08 1.02
H -2.63 3.34 -0.15
H -1.42 2.01 -1.98
H 3.00 -3.09 0.80
H 1.71 -3.29 -0.42
H 1.28 -3.17 1.30

16
transition state, 218 kJ/mol above the reactant
C -2.61 1.86 0.01
C -1.18 1.54 -0.23
C -0.03 1.67 0.27
C 1.09 0.97 0.59
Br 2.83 1.70 0.61
C 0.90 -0.41 0.25
O -0.19 -0.82 -0.24
O 1.96 -1.20 0.32
C 1.76 -2.54 -0.17
H -3.24 1.04 -0.34
H -2.82 2.04 1.06
H -2.89 2.74 -0.56
H -0.78 0.32 -0.61
H 2.71 -3.04 -0.01
H 1.51 -2.52 -1.23
H 0.97 -3.03 0.39

16
product, +82 kJ/mol relative to the reactant
C -2.65 2.65 0.10
C -1.38 1.92 0.17
C -0.31 1.35 0.23
C 0.91 0.65 0.28
Br 2.50 1.58 0.65
C 0.93 -0.69 0.07
O -0.17 -1.40 -0.21
O 2.05 -1.40 0.15
C 1.99 -2.77 -0.27
H -3.42 2.02 -0.34
H -2.98 2.94 1.10
H -2.54 3.54 -0.51
H -0.91 -0.77 -0.24
H 2.99 -3.15 -0.11
H 1.72 -2.84 -1.32
H 1.27 -3.32 0.33

Bond lengths, start to saddle to product (Å; atoms in order): C2-H13 1.08, 1.34, 2.77; O7-H13 4.18, 1.33, 0.97


[BH3-]C(C=[N+](C)C)S(C)=O → BC(CS(C)=O)N(C)C

23
reactant, positions in Å
C 0.22 0.71 0.44
C -0.07 -0.67 0.32
N -1.25 -1.21 0.19
C -2.46 -0.40 0.19
C -1.39 -2.59 -0.24
S 1.73 0.90 1.45
C 2.57 2.18 0.52
O 2.52 -0.35 1.27
H -0.56 1.36 0.82
H 0.78 -1.33 0.25
H -2.45 0.28 1.05
H -3.32 -1.05 0.27
H -2.51 0.19 -0.72
H -0.42 -3.08 -0.21
H -1.78 -2.63 -1.25
H -2.08 -3.11 0.43
H 3.49 2.38 1.06
H 1.95 3.06 0.48
H 2.77 1.81 -0.49
B 0.41 0.99 -1.28
H 1.38 0.39 -1.67
H 0.50 2.19 -1.36
H -0.61 0.58 -1.81

23
transition state, 77 kJ/mol above the reactant
C 0.32 0.68 0.52
C 0.02 -0.68 0.24
N -1.28 -1.26 0.41
C -2.39 -0.34 0.35
C -1.46 -2.38 -0.50
S 1.85 0.98 1.43
C 2.42 2.40 0.49
O 2.78 -0.13 1.15
H -0.47 1.37 0.79
H 0.83 -1.37 0.45
H -2.34 0.38 1.16
H -3.31 -0.91 0.49
H -2.46 0.19 -0.60
H -0.62 -3.06 -0.41
H -1.53 -2.05 -1.54
H -2.37 -2.91 -0.23
H 3.33 2.74 0.97
H 1.66 3.18 0.52
H 2.61 2.07 -0.53
B 0.40 0.17 -1.19
H 1.46 -0.15 -1.60
H 0.56 1.38 -0.84
H -0.59 0.30 -1.83

23
product, -21 kJ/mol relative to the reactant
C 0.47 1.11 0.02
C 0.03 -0.14 -0.73
N -0.93 -0.90 0.08
C -2.29 -0.42 -0.08
C -0.85 -2.32 -0.17
S 1.19 0.58 1.60
C 2.11 2.09 1.90
O 2.20 -0.46 1.24
H -0.37 1.78 0.25
H 0.96 -0.75 -0.77
H -2.33 0.65 0.11
H -2.93 -0.91 0.64
H -2.69 -0.60 -1.09
H 0.16 -2.67 0.03
H -1.12 -2.59 -1.20
H -1.53 -2.84 0.50
H 2.64 1.97 2.83
H 1.41 2.93 1.98
H 2.81 2.25 1.08
B -0.22 0.03 -2.26
H 0.44 0.81 -2.87
H 1.23 1.66 -0.54
H -0.99 -0.66 -2.84

Changing bonds at start, saddle and product (Å; atoms numbered as listed): C1-B20 1.76, 1.78, 2.61; B20-H22 1.21, 1.26, 2.77; C1-H22 2.35, 1.55, 1.09; C2-B20 2.35, 1.71, 1.56